Isomers, calculated energies in eV (gas phase, no zero-point energy; best shapes found; machine-learned potential, ±0.03 eV)

CNCCNC(=O)O < CN[C@@H]1CN[C@H](O)O1 < C=NCCNC(O)O < CN(O)CCNC=O < CN(CCN)OC=O < CN1CCNC(O)O1
0.00, 1.00, 1.39, 1.97, 2.35, 2.39

C=C(O)C(C)(C)C(=O)CCN < CC1(C)[C@@H](O)CN2CC[C@@]21O < C=C(O)C(C)(C)C1(O)CCN1
0.00, 0.26, 0.59

NC(=O)CC(Cl)Br < N=C(O)C(Cl)CBr < N=C(O)CC(Cl)Br < N/C(O)=C/C(Cl)Br
0.00, 0.49, 0.52, 0.91

OCC1(O)C=CC=C1Br < OCC1=C(Br)C=CC1O < OCC1=C(Br)C=CCO1 < C=C/C(Br)=C(\C=O)CO < OC[C@@]12O[C@@H]1CC=C2Br < OCC1=C(Br)[C@H]2C[C@H]2O1
0.00, 0.07, 0.20, 0.31, 0.48, 0.71